[1,2] shift of a group: 10 computed examples (gas phase, electronic energies; closed-shell steps only; from a machine-learned potential)

reaction energy in kcal/mol
NC1=CB1C(O)(F)Cl>>NC1=C[B-]1(Cl)C(=[OH+])F  0.5 ± 0.6
CO[C@](C)(N)[C@@H](C)N=S>>C/C=[N+](\[S-])C(C)(N)OC  -17.8 ± 2.1
NC1=CB1C(O)(F)Cl>>NC1=C[B-]1(F)C(=[OH+])Cl  -1.3 ± 0.6
CO[C@](C)(N)[C@@H](C)N=S>>C/C=[N+](/[S-])C(C)(N)OC  -9.9 ± 2.1
O1SSO[C@@H]2O[C@H]12>>S=S1OC2OC2O1  -2.7 ± 0.6
CC1ON(C)SCS1>>C/N=S1\CSC(C)O1  -7.3 ± 0.6
O=C1C=C2NC2=CS1>>O=C1C=C2N[C]C2S1  6.9 ± 0.6
N[N+]1=C=C([O-])C1>>NC1=NCC1=O  -66.0 ± 0.4
CC(N)SN(S)CO>>CC(N)S/[SH]=N\CO  18.1 ± 0.6
C=C(SC)P(C)CN>>C=C(SC)P(=C)(C)N  11.0 ± 0.6